[1,4] hydrogen shift, calculated (gas phase, electronic energies; closed-shell steps only; machine-learned potential)

(reaction energy; eV)
C/[N+]([O-])=C/CC#N → CN(O)/C=C/C#N: 0.06 ± 0.02
C#CC/C=[N+](/C)[O-] → C#C/C=C/N(C)O: 0.09 ± 0.02
BC(=C=CC=S)NC → B/C(=C\C=C/[S-])[NH+]=C: -0.30 ± 0.03
CC/C=[N+](/C)[O-] → C/C=C/N(C)O: 0.27 ± 0.02
C#CC1=NC(=S)C(S)CN1 → C#CC1=[NH+]CC([S-])C(=S)N1: 0.76 ± 0.03
C/[N+]([O-])=C/CF → CN(O)/C=C/F: 0.32 ± 0.02
CC[C@H](C)[C@@H]1[SiH2]N1C=O → CC[C@H](C)[C@@H]1[SiH-]/[N+]1=C\O: 1.01 ± 0.03
C=NB1CN=CCC1=O → C/N=[B-]1\C=[N+]=CCC1=O: 2.07 ± 0.09
C/[N+]([O-])=C\CO → CN(O)/C=C/O: 0.06 ± 0.02
C/[N+]([O-])=C\CO → CN(O)/C=C\O: -0.14 ± 0.02
C=C1CN(N)C(C)=CN1 → C=C1C[N+](=N)[C-](C)CN1: 0.67 ± 0.03
CCC1=C(C)CBO1 → C=C1C[BH2-][O+]=C1CC: 1.51 ± 0.02